Isomers, calculated energies in eV (gas phase, no zero-point energy; best shapes found; machine-learned potential)

| isomer | energy |
|---|---|
| NN(C=S)CCO | 0.00 |
| NN1CCOC1S | 0.40 ± 0.02 |
| NNCCOC=S | 0.55 ± 0.02 |
| N[NH+]1CCOC1[S-] | 1.00 ± 0.02 |
| [NH3+]N1[CH-]COC1S | 3.46 ± 0.02 |

| isomer | energy |
|---|---|
| NC1=NC[SiH2]N=C1C=C=S | 0.00 |
| NC1=C(C=C=S)N[SiH2]C=N1 | 0.11 ± 0.03 |
| NC1=[NH+]C[SiH2]N=C1C#C[S-] | 0.59 ± 0.03 |
| NC1=[N+]=C[SiH2]N=C1/C=C/[S-] | 0.71 ± 0.03 |
| NC1=NC[SiH-]N/C1=C\C#[S+] | 1.03 ± 0.09 |
| N=C1[N-]C[SiH2]N=C1CC#[S+] | 2.43 ± 0.09 |

| isomer | energy |
|---|---|
| CNC1=CNCC1 | 0.00 |
| C=CC(C=N)NC | 0.53 ± 0.02 |
| CN[C@H]1[C@H]2CN[C@H]21 | 1.50 ± 0.02 |

| isomer | energy |
|---|---|
| CC(=O)OC1=C/C(=C\F)C(=[OH+])C=C1 | 0.00 |
| CC(=O)/[O+]=C1\C=CC(=O)C(CF)=C1 | 0.83 ± 0.04 |
| CC(=O)OC1=CCC(=O)/C(=C\F)[CH+]1 | 1.20 ± 0.04 |
| CC(=O)/[O+]=C1\C=C=C(O)C(CF)=C1 | 2.69 ± 0.10 |

| isomer | energy |
|---|---|
| C=C1CC(C)SC1=O | 0.00 |
| C=CSC(=O)C(=C)C | 0.91 ± 0.02 |
| C=CSC(O)=C1CC1 | 2.59 ± 0.02 |

| isomer | energy |
|---|---|
| C=C1S[C@H]2CC(=O)O[C@H](Cl)[C@@H]12 | 0.00 |
| CC(=S)[C@H]1C=CC(=O)O[C@@H]1Cl | 0.06 ± 0.03 |
| O=C1C[C@@H]2CC(=S)[C@@H]2[C@@H](Cl)O1 | 0.16 ± 0.03 |
| C=C(S)[C@H]1C=CC(=O)O[C@@H]1Cl | 0.19 ± 0.03 |
| C=C(S)C(/C=C\C=O)C(=O)Cl | 0.79 ± 0.03 |
| C=C(S)/C(=C/C=C=O)C(O)Cl | 1.27 ± 0.03 |

| isomer | energy |
|---|---|
| C/N=C/C=C\C(=O)O | 0.00 |
| C/N=C\C=C/C(=O)O | 0.18 ± 0.03 |
| C=NC/C=C\C(=O)O | 0.22 ± 0.03 |
| CN1CC=CC(=O)O1 | 1.39 ± 0.03 |
| C=CCC(=O)ON=C | 1.75 ± 0.03 |
| CN(O)/C=C\C=C=O | 2.59 ± 0.03 |
| CN1CC=C=C(O)O1 | 3.87 ± 0.03 |

| isomer | energy |
|---|---|
| ClC1C=CP(Cl)C1 | 0.00 |
| C=CP(Cl)/C=C/Cl | 0.99 ± 0.02 |
| Cl[C@H]1C[C@H]2[C@@H]1P2Cl | 1.14 ± 0.02 |
| ClPC1C=C(Cl)C1 | 1.36 ± 0.02 |
| ClPC1=CC(Cl)C1 | 1.40 ± 0.02 |
| ClP[C@H]1C=C[C@@H]1Cl | 1.45 ± 0.02 |

| isomer | energy |
|---|---|
| C=C1NCCN=C1N | 0.00 |
| C=C1NCCNC1=N | 0.14 ± 0.02 |
| CC1=C(N)N=CCN1 | 0.29 ± 0.02 |
| C=NC(=C)/C(N)=N\C | 0.97 ± 0.02 |
| C=CNCCN=C=N | 0.98 ± 0.02 |
| CC1=[NH+]CCN=C1[NH-] | 1.34 ± 0.03 |
| C=NC(=C)C(N)N=C | 1.46 ± 0.02 |
| C=C1[NH2+]CC=N[C-]1N | 2.51 ± 0.02 |

| isomer | energy |
|---|---|
| CC(O)C(=O)OP | 0.00 |
| CC(=O)C(O)OP | 0.47 ± 0.02 |
| CC(O)(C=O)OP | 0.69 ± 0.02 |
| C=C(O)C(O)OP | 1.02 ± 0.02 |
| C[C@]1(O)O[C@H]1OP | 1.26 ± 0.02 |